Calculated reactions, lowest barriers found (gas phase, electronic energies; reactants and products apart; closed-shell steps only)

reaction, barrier, reaction energy (kcal/mol)
C=C(CN=N)C(=N)S >> C=C(C)C(=N)S.N#N  12 ± 1  -58 ± 1
C=C(CN=N)C(=N)S >> C=C(CN=[NH2+])C(=N)[S-]  40 ± 1  29 ± 1
C=NC1=CB1.CC(C)P(C)F >> B=CC(N=C)C(C)(C)P(C)F  64 ± 1  4 ± 1
C/C(C(=O)N=O)=C1\CC1C >> C=C1C(C)=C(N=O)OC1C  32 ± 2  -23 ± 2
C/C(C(=O)N=O)=C1\CC1C >> C=CC(=C)/C(C)=C(\O)N=O  51 ± 2  -14 ± 2
C/C(C(=O)N=O)=C1\CC1C >> C[C@H]1C=C1[C@@]1(C)C(=O)N1O  76 ± 2  32 ± 2
C=NN1[C@H](N)[C@@]1(Cl)CC >> C=N/N=C(/C=N)CC.Cl  18 ± 1  -6 ± 1
C=NN1[C@H](N)[C@@]1(Cl)CC >> C=[NH+][N-]C(N)/C(Cl)=C\C  38 ± 1  9 ± 1
C=NN1[C@H](N)[C@@]1(Cl)CC >> C/C=C(/Cl)C(N)/N=N/C  41 ± 1  -10 ± 1
C=NN1[C@H](N)[C@@]1(Cl)CC >> CC[C@@]1(Cl)CN=N[C@@H]1N  42 ± 2  -31 ± 1
C=NN1[C@H](N)[C@@]1(Cl)CC >> CCC(Cl)(C=N)/N=N/C  54 ± 1  -12 ± 1
C=NN1[C@H](N)[C@@]1(Cl)CC >> C=NNC(Cl)(C=N)CC  54 ± 1  -16 ± 1
BOC(C)(OC)/C(C)=C/OC >> COC[C@]1(C)BO[C@]1(C)OC  33 ± 1  -6 ± 1
BOC(C)(OC)/C(C)=C/OC >> BO.C=C(OC)/C(C)=C/OC  52 ± 1  13 ± 1
BOC(C)(OC)/C(C)=C/OC >> BO/C(C)=C(\C)COC.C=O  56 ± 1  19 ± 1
BOC(C)(OC)/C(C)=C/OC >> BOC(C)(OC)C(C)(C)C=O  81 ± 2  -18 ± 1
CC#CC(/C=C(/C)N)CCl >> C/C=C1/[C@H](C(C)=N)[C@@H]1CCl  51 ± 1  3 ± 1
CC#CC(/C=C(/C)N)CCl >> C#CC.CC(=N)/C=C\CCl  55 ± 1  25 ± 1
CC#CC(/C=C(/C)N)CCl >> C=C(N)[C@H]1/C(=C/C)[C@@H]1CCl  56 ± 1  7 ± 1
CC#CC(/C=C(/C)N)CCl >> CC#C/C=C\C(C)=N.CCl  68 ± 2  19 ± 1
CC#CC(/C=C(/C)N)CCl >> CC1=CC(CCl)C=C(C)N1  83 ± 1  -35 ± 1
CC1=C(C)C(=[NH2+])C[BH2-]1 >> CC1=C(N)CBC1C  8 ± 1  -7 ± 1
CB1CC(N)=C(N)C1=N >> C[B-]1=C(N)C(=N)C(=[NH2+])C1  27 ± 1  9 ± 1
CB1CC(N)=C(N)C1=N >> CB(C)C(=N)C(N)=C=N  98 ± 1  34 ± 1